Lowest calculated barriers found (gas phase, no zero-point energy; products apart; closed-shell steps only)

Reactant: NOC1C[SiH2]OC1=O
Product: C=CC(=O)O[SiH2]ON
Barrier: 216 ± 3 kJ/mol
Reaction energy: -81 ± 2 kJ/mol

Reactant: NOC1C[SiH2]OC1=O
Product: NOC1=C(O)O[SiH2]C1
Barrier: 220 ± 2 kJ/mol
Reaction energy: 88 ± 2 kJ/mol

Reactant: NOC1C[SiH2]OC1=O
Product: N=O.OC1=CC[SiH2]O1
Barrier: 234 ± 2 kJ/mol
Reaction energy: 185 ± 2 kJ/mol

Reactant: NOC1C[SiH2]OC1=O
Product: NOC(C=O)C[SiH]=O
Barrier: 277 ± 2 kJ/mol
Reaction energy: 146 ± 2 kJ/mol

Reactant: NOC1C[SiH2]OC1=O
Product: NOC(=C=O)C[SiH2]O
Barrier: 336 ± 2 kJ/mol
Reaction energy: 126 ± 2 kJ/mol

* * *

Reactant: C=C=NN=C=C
Product: C=C1N=NC1=C
Barrier: 139 ± 2 kJ/mol
Reaction energy: -47 ± 2 kJ/mol

* * *

Reactant: CC[C@H](P)[C@H](S)CO
Product: C=C(S)C(P)CC.O
Barrier: 286 ± 2 kJ/mol
Reaction energy: 41 ± 2 kJ/mol

Reactant: CC[C@H](P)[C@H](S)CO
Product: CC/C=C(\S)CO.P
Barrier: 292 ± 2 kJ/mol
Reaction energy: 85 ± 2 kJ/mol

Reactant: CC[C@H](P)[C@H](S)CO
Product: CC[C@@H]1POC[C@H]1S.[H][H]
Barrier: 301 ± 2 kJ/mol
Reaction energy: 27 ± 2 kJ/mol

Reactant: CC[C@H](P)[C@H](S)CO
Product: CCC(P)/C=C\O.S
Barrier: 310 ± 2 kJ/mol
Reaction energy: 67 ± 2 kJ/mol

Reactant: CC[C@H](P)[C@H](S)CO
Product: CCCP.OCC=S
Barrier: 326 ± 2 kJ/mol
Reaction energy: 86 ± 2 kJ/mol

Reactant: CC[C@H](P)[C@H](S)CO
Product: CCC(P)C=S.CO
Barrier: 344 ± 2 kJ/mol
Reaction energy: 93 ± 2 kJ/mol

Reactant: CC[C@H](P)[C@H](S)CO
Product: CCCC(S)COP
Barrier: 347 ± 2 kJ/mol
Reaction energy: -31 ± 2 kJ/mol

Reactant: CC[C@H](P)[C@H](S)CO
Product: CC.OCC(S)C=P
Barrier: 377 ± 9 kJ/mol
Reaction energy: 88 ± 2 kJ/mol

Reactant: CC[C@H](P)[C@H](S)CO
Product: C=O.CCC(P)CS
Barrier: 404 ± 2 kJ/mol
Reaction energy: 81 ± 2 kJ/mol

* * *

Reactant: C=NNC(O)NC
Product: C=N/N=C/NC.O
Barrier: 184 ± 2 kJ/mol
Reaction energy: 11 ± 2 kJ/mol

Reactant: C=NNC(O)NC
Product: C=NN/C=N/C.O
Barrier: 204 ± 2 kJ/mol
Reaction energy: 30 ± 2 kJ/mol